Computed reactions, easiest found (gas phase, electronic energies; reactants and products apart; closed-shell steps only; machine-learned potential)

**BCC(=O)OC.CC(=O)/N=C/S**

| product | barrier (eV) | reaction energy (eV) |
|---|---|---|
| BCC(O)(OC)N(C=S)C(C)=O | 0.43 ± 0.04 | -0.15 ± 0.04 |
| BCC(O)(OC)OC(=C)/N=C/S | 1.75 ± 0.04 | 0.94 ± 0.04 |

**C=C(C)P(N)/N=C/C**

| product | barrier (eV) | reaction energy (eV) |
|---|---|---|
| C=C/N=P/C(=C)C.N | 2.53 ± 0.03 | 1.38 ± 0.02 |
| C=C1CC(C)NP1N | 2.61 ± 0.02 | -0.58 ± 0.02 |
| C#CC.CC/N=P/N | 2.62 ± 0.02 | 1.59 ± 0.02 |
| C=CNP(N)C(=C)C | 2.88 ± 0.02 | 0.04 ± 0.02 |
| C/C=N/P1NC1(C)C | 3.38 ± 0.03 | 0.45 ± 0.02 |
| C/C=N/P=N.C=CC | 3.58 ± 0.03 | 1.23 ± 0.02 |

**C=C(O)/C(CC)=N\C**

| product | barrier (eV) | reaction energy (eV) |
|---|---|---|
| C=N/C(CC)=C(\C)O | 1.81 ± 0.02 | 0.02 ± 0.02 |
| CC/C(=N/C)C(C)=O | 2.53 ± 0.02 | -0.41 ± 0.02 |
| C=C(O)/C(=C\C)NC | 2.76 ± 0.02 | 0.06 ± 0.02 |
| C/N=C1/[C@@H](C)[C@@]1(C)O | 3.03 ± 0.02 | 0.94 ± 0.02 |

**C=COC(C)C(O)O**

| product | barrier (eV) | reaction energy (eV) |
|---|---|---|
| C=CC(O)O.CC=O | 1.99 ± 0.01 | 0.45 ± 0.01 |
| C=COC(C)C=O.O | 2.01 ± 0.01 | 0.50 ± 0.01 |
| C[C@H]1O[C@@H](C)[C@@H](O)O1 | 2.24 ± 0.01 | -0.68 ± 0.01 |
| CC=C(O)O.CC=O | 2.44 ± 0.01 | 0.25 ± 0.01 |
| C=CC(O)O.C=CO | 2.95 ± 0.01 | 0.85 ± 0.01 |
| C[C@@H]1OCCO[C@@H]1O | 3.45 ± 0.02 | -0.32 ± 0.01 |

**CC1=C=CSC(Br)C1**

| product | barrier (eV) | reaction energy (eV) |
|---|---|---|
| Br.CC1=C=CSC=C1 | 1.64 ± 0.02 | 0.43 ± 0.02 |
| C=CBr.CC#CC=S | 1.79 ± 0.02 | 0.91 ± 0.02 |
| CC(=C=CBr)CC=S | 2.08 ± 0.09 | -0.09 ± 0.02 |
| C#CC(C)CC(=S)Br | 2.16 ± 0.03 | -0.22 ± 0.02 |
| CC1=C=CC(SBr)C1 | 2.39 ± 0.03 | 1.09 ± 0.09 |

**O=C/C=C\C=C/CO**

| product | barrier (eV) | reaction energy (eV) |
|---|---|---|
| OCC1C=CC=CO1 | 0.86 ± 0.01 | -0.31 ± 0.01 |
| O=C=C/C=C\CCO | 1.36 ± 0.01 | -0.04 ± 0.01 |
| OC[C@@H]1C=C[C@@H]2O[C@@H]21 | 2.04 ± 0.02 | 0.28 ± 0.01 |
| O=C[C@@H]1C=C[C@H]1CO | 2.05 ± 0.02 | 0.44 ± 0.01 |
| O=C1CC=CC1CO | 2.08 ± 0.01 | -1.00 ± 0.01 |
| O=CCC1C=CCO1 | 2.11 ± 0.01 | -0.37 ± 0.01 |
| O/C=C\C1C=CCO1 | 2.65 ± 0.02 | -0.14 ± 0.01 |
| OC=C=C/C=C\CO | 3.09 ± 0.01 | 0.98 ± 0.01 |

**C=C=CC1=C(C)OCC1**

| product | barrier (eV) | reaction energy (eV) |
|---|---|---|
| C=C1C=C2CCOC12C | 1.75 ± 0.02 | 0.67 ± 0.02 |
| C#C/C=C1/CCOC1C | 2.33 ± 0.02 | 0.32 ± 0.02 |

**C=C1CC(C)=C=C(F)C1**

| product | barrier (eV) | reaction energy (eV) |
|---|---|---|
| C=C1C=C(C)C#CC1.F | 3.33 ± 0.03 | 1.03 ± 0.03 |
| CC1=C=C(F)C[C@@H]2C[C@H]12 | 4.63 ± 0.09 | 0.34 ± 0.03 |